[R]CC(O)C#N (loss of water): computed barriers for 31 substituents R (gas phase, no zero-point energy; products apart; closed-shell steps only; lowest routes found; machine-learned potential, ±0.02 eV)

R = cyclobutyl: N#CC(O)CC1CCC1 → N#C/C=C/C1CCC1.O

barrier relative to R = H, reaction energy (eV)
chloromethyl: 0.06, 0.48
chloro: 0.11, 0.46
isopropenyl: -0.08, 0.23
methyl: 0.05, 0.35
aminomethyl: 0.05, 0.41
dihydroxyboryl: -0.20, 0.33
silyl: -0.23, 0.41
trifluoromethyl: -0.15, 0.52
phenoxy: 0.20, 0.27
cyano: -0.25, 0.44
methylthio: 0.02, 0.39
methoxymethyl: 0.04, 0.43
cyclobutyl: 0.03, 0.35
trifluoromethoxy: 0.13, 0.40
dimethylphosphino: -0.14, 0.35
hydroxymethyl: 0.17, 0.53
difluoromethyl: -0.08, 0.56
H: 0.00, 0.50
carboxy: -0.31, 0.51
cyanomethyl: 0.12, 0.47
tert-butyl: -0.06, 0.27
4-methoxyphenyl: 0.03, 0.29
cyclopropyl: -0.04, 0.26
fluoro: 0.25, 0.39
dimethylamino: 0.16, 0.06
2-hydroxyethyl: 0.18, 0.43
amino: 0.22, 0.18
methoxycarbonyl: -0.36, 0.51
ethynyl: -0.12, 0.36
trimethylsilyl: -0.16, 0.39
propynyl: -0.07, 0.33
(R = H: 3.15 eV)